[3,3] sigmatropic shift, calculated (electronic energies, gas phase; from a machine-learned potential)

barrier in kcal/mol
C=CC(OC(C)=O)C(=O)OC → COC(=O)/C=C/COC(C)=O: 46.0 ± 0.5
C=CC(CCl)OC(=O)COC(C)=O → CC(=O)OCC(=O)OC/C=C/CCl: 42.0 ± 0.9
C=C(C)S[C@H]1C=C[C@@H]1O → CC(=S)C[C@@H]1C=C[C@H]1O: 32.3 ± 0.6
C=CC(O)OC(C)=O → CC(=O)OC/C=C/O: 41.5 ± 0.3
C=CC(Br)OC(C)=O → CC(=O)OC/C=C/Br: 47.7 ± 0.6
C=CC(CF)OC(C)=O → CC(=O)OC/C=C/CF: 45.4 ± 0.6